Computed reactions, easiest found (electronic energies, gas phase; relative to separate molecules; closed-shell steps only; from a machine-learned potential, ±4 kJ/mol)

reaction, barrier, reaction energy (kJ/mol)
C=C/C=C\OC.FC(F)(F)OC1CS1 -> COC/C=C\C[C@H]1S[C@@H]1OC(F)(F)F | 248 | -78
C=C/C=C/OC.O=C(O)CC1CS1 -> CO[C@H]1C=CC[C@](O)(C[C@@H]2CS2)O1 | 129 | -53
C=C/C=C/OC.O=C(O)C1CS1 -> C/C=C\[C@H](OC)[C@H]1S[C@H]1C(=O)O | 228 | -80